Computed reactions and their energies (electronic energies, gas phase; reactants and products apart; machine-learned potential)

# CC1(C)N=CC(=S)[C@@]2(C)O[Si@H]12

| product | reaction energy (kcal/mol) |
|---|---|
| C=C1O[SiH2]C(C)(C)N=CC1=S | -49.8 ± 2.1 |

---

# C/N=C(\P)C1=C(C)C1

| product | reaction energy (kcal/mol) |
|---|---|
| C=C1C/C1=C(\P)NC | 0.5 ± 0.6 |
| CN/C(P)=C1C=C\1C | 10.5 ± 0.6 |
| C=N/C(P)=C1/CC1C | -8.8 ± 0.6 |

---

# CCN=C=CSCC

| product | reaction energy (kcal/mol) |
|---|---|
| C=C.CCSCC#N | -0.9 ± 0.6 |
| C=C.CC/N=C\C=S | 22.1 ± 0.6 |
| C/C=N/[C-]=C\[SH+]CC | 59.7 ± 0.6 |

---

# C=NC1C=N1.CP1CC=CN1

| product | reaction energy (kcal/mol) |
|---|---|
| CP1C[C@@H](CN[C@@H]2C=N2)C=N1 | -21.1 ± 0.8 |
| CP1CC(C/N=C2C=N/2)CN1 | -15.6 ± 0.8 |
| CP1CCC(C/N=C2C=N/2)N1 | -18.1 ± 0.8 |
| C=NC1C=N1.CP1CCC=N1 | -1.0 ± 0.8 |
| CN([C@@H]1C=NP(C)C1)[C@@H]1C=N1 | -14.3 ± 0.8 |